N#Cc1ccc(CO)cc1 with 8 partners: lowest computed barriers found (electronic energies, gas phase; relative to separate molecules; ±0.9 kcal/mol)

- dimethylamine → CN(C)C(=N)c1ccc(CO)cc1 (barrier 47.3 kcal/mol, reaction energy -14.5 kcal/mol)
- ozone → N#CC1=CC=C(CO)[C@@H]2OOO[C@H]12 (barrier 14.6 kcal/mol, reaction energy -22.4 kcal/mol)
- nitrone → CN1CN=C(c2ccc(CO)cc2)O1 (barrier 13.0 kcal/mol, reaction energy -25.1 kcal/mol)
- hydroxyborane → N#CC1=CC(BO)C(CO)=CC1 (barrier 43.9 kcal/mol, reaction energy -3.9 kcal/mol)
- borane → BC1C=C(CO)CC=C1C#N (barrier 38.7 kcal/mol, reaction energy -2.8 kcal/mol)
- hydrazoic acid → N#CC1=CC=C(CO)[C@@H]2NN=N[C@H]12 (barrier 32.4 kcal/mol, reaction energy 6.5 kcal/mol)
- hydrogen fluoride → N=C(F)c1ccc(CO)cc1 (barrier 46.2 kcal/mol, reaction energy -5.1 kcal/mol)
- phosphaethene → N#C[C@]12C=C[C@](CO)(C=C1)CP2 (barrier 20.2 kcal/mol, reaction energy -5.3 kcal/mol)